Calculated relative energies of isomers, eV (gas phase, no zero-point energy; best shapes found; machine-learned potential, ±0.03 eV)

| isomer | energy |
|---|---|
| CC(=C=C=C=NC=O)N=O | 0.00 |
| C/C(N=O)=C1\C#CN=CO1 | 1.11 |
| CC1(N=O)OC=NC2=C=C21 | 1.94 |

| isomer | energy |
|---|---|
| CC(NC=[NH2+])C1CCC1 | 0.00 |
| C/C(=[NH+]/CN)C1CCC1 | 0.42 |
| C=[N+](CN)CC1CCC1 | 1.05 |
| NC[NH+]1CC1C1CCC1 | 1.39 |

| isomer | energy |
|---|---|
| CCOP1CC(Cl)C1 | 0.00 |
| CCOP(C)/C=C/Cl | 0.12 |
| CCOP1CC1CCl | 0.24 |

| isomer | energy |
|---|---|
| C1N[Si@H]2S[C@H]2S1 | 0.00 |
| SC1[Si-]=[NH+]CS1 | 0.71 |
| C=N[Si@H]1S[C@H]1S | 0.73 |